Isomers, calculated energies in kcal/mol (gas phase, electronic energies; best shapes found; machine-learned potential, ±0.6 kcal/mol)

O/N=C\Cc1ccccc1 < O/N=C\[C@H]1[C@@H]2C=CC=C[C@@H]21 < ON[C]Cc1ccccc1 < O=N[C@@H]1C[C@@]12C=CC=CC2
0.0, 34.8, 40.0, 53.2

C=C1OC=CNC1C < C=CO/C=C\N=C\C < C=C=C(C)NCC=O < C=C1OCC=[NH+][C-]1C < CC1=[O+][CH-]C=NC1C < C#CC(C)N/C=C\O
0.0, 17.1, 17.2, 22.2, 23.4, 27.6

CNN(CS)C(C)=O < CNNCSC(C)=O < CNN1CSC1(C)O < CN/[N+](C[S-])=C(/C)O < C=[N+](NC)C(C)(O)[S-] < CN/[N+](C[S-])=C(\C)O < C[NH+]1CN1C(C)(O)[S-]
0.0, 9.4, 22.1, 26.6, 31.6, 36.0, 43.4

CC1CC(=O)P(C=O)C1 < CC1C=C(O)C(=O)PC1 < CC1CP=C(O)C(=O)C1 < CC1CPC(=O)C(=O)C1 < C=PC(=O)C(=O)CCC < CC(C=P)CC(O)=C=O
0.0, 1.1, 3.4, 5.4, 22.1, 45.6